Calculated start, saddle point and product (electronic energies, gas phase; from a machine-learned potential, ±0.02 eV)

CC/N=N/[C@@H](C)[C@@](F)(S)C=O → CCN1N=C(C)[C@@](F)(S)[C@@H]1O

Start (Å)
C -1.0 0.6 2.9
C 0.4 0.3 2.4
N 0.5 -0.1 1.0
N -0.6 -0.1 0.4
C -0.5 -0.5 -1.1
C -1.4 0.4 -1.9
C 1.0 -0.5 -1.6
F 0.9 -1.0 -2.8
S 1.8 1.2 -1.7
C 1.9 -1.4 -0.7
O 1.6 -2.5 -0.6
H -0.9 0.8 4.0
H -1.7 -0.2 2.8
H -1.4 1.5 2.4
H 0.8 -0.6 2.9
H 1.1 1.1 2.5
H -0.8 -1.5 -1.1
H -1.3 0.1 -2.9
H -2.4 0.2 -1.6
H -1.2 1.4 -1.7
H 1.0 1.6 -2.6
H 2.8 -0.9 -0.3

Saddle point (Å), 1.43 eV above the start
C -0.6 0.2 2.9
C 0.7 -0.1 2.2
N 0.5 0.0 0.7
N -0.7 0.2 0.2
C -0.6 -0.1 -1.1
C -1.7 0.3 -2.0
C 0.9 -0.0 -1.5
F 1.2 -0.7 -2.7
S 1.6 1.6 -1.6
C 1.4 -0.8 -0.3
O 0.8 -2.0 -0.3
H -0.4 0.2 4.0
H -1.4 -0.4 2.7
H -0.9 1.3 2.7
H 1.0 -1.1 2.3
H 1.5 0.6 2.4
H -0.3 -1.4 -0.9
H -1.7 -0.3 -3.0
H -2.6 0.1 -1.6
H -1.6 1.3 -2.3
H 0.8 2.0 -2.6
H 2.4 -0.7 0.0

Product (Å), -0.80 eV from the start
C -0.5 0.3 3.0
C 0.3 -0.5 2.1
N 0.4 0.1 0.8
N -0.8 0.2 0.1
C -0.6 0.2 -1.1
C -1.7 0.3 -2.2
C 0.8 0.1 -1.5
F 1.0 -0.8 -2.5
S 1.6 1.7 -1.9
C 1.4 -0.4 -0.1
O 1.6 -1.8 -0.1
H -0.6 -0.2 4.0
H -1.5 0.4 2.7
H -0.1 1.3 3.2
H -0.1 -1.5 2.0
H 1.3 -0.6 2.5
H 0.9 -2.2 -0.6
H -1.7 -0.5 -2.9
H -2.7 0.3 -1.7
H -1.6 1.3 -2.7
H 0.6 2.0 -2.8
H 2.4 0.1 0.1

Bond lengths, start to saddle to product (Å; atoms in order): C5-H17 1.09, 1.32, 2.90; N3-C10 2.56, 1.56, 1.46; O11-H17 2.65, 1.42, 0.96


C=C=C=C(O)CC → CC#CC(=O)CC ([1,5] hydrogen shift)

Start (Å)
C 3.0 1.4 -1.3
C 1.9 1.0 -0.7
C 0.9 0.6 -0.0
C -0.2 0.2 0.6
O -0.2 0.0 2.0
C -1.5 -0.1 -0.0
C -1.9 -1.5 0.2
H 3.0 1.6 -2.4
H 3.9 1.6 -0.8
H 0.7 0.2 2.3
H -1.4 0.2 -1.1
H -2.2 0.6 0.5
H -2.9 -1.7 -0.3
H -1.2 -2.2 -0.3
H -2.0 -1.8 1.2

Saddle point (Å), 1.86 eV above the start
C 2.7 1.0 -0.3
C 1.5 1.5 -0.8
C 0.3 1.6 -0.8
C -0.2 0.4 -0.0
O 0.6 -0.2 0.8
C -1.6 -0.1 -0.2
C -1.8 -1.5 0.4
H 3.4 0.5 -1.0
H 3.2 1.6 0.5
H 1.7 0.2 0.4
H -1.8 -0.0 -1.3
H -2.2 0.7 0.3
H -2.9 -1.8 0.2
H -1.2 -2.2 -0.1
H -1.6 -1.5 1.5

Product (Å), -0.81 eV from the start
C 3.1 1.5 -0.7
C 1.9 0.8 -0.2
C 1.0 0.2 0.2
C -0.2 -0.6 0.7
O -0.2 -1.3 1.7
C -1.4 -0.4 -0.2
C -2.6 -1.2 0.4
H 3.1 1.6 -1.7
H 3.1 2.5 -0.2
H 4.0 1.0 -0.3
H -1.2 -0.7 -1.2
H -1.7 0.7 -0.2
H -3.5 -1.0 -0.3
H -2.4 -2.3 0.4
H -2.9 -0.9 1.4

Changing bonds at start, saddle and product (Å; atoms numbered as listed): O5-H10 0.96, 1.22, 5.16; C1-H10 4.47, 1.52, 1.09


CO[C@@](C)(Cl)[C@@H](O)F → C=C(OC)C(O)F.Cl (loss of hydrogen chloride)

Start (Å)
C 0.1 0.2 -2.2
O 0.5 0.7 -0.9
C -0.1 0.3 0.2
C 0.5 1.0 1.4
Cl -1.9 0.6 0.1
C 0.1 -1.3 0.5
O -0.5 -1.7 1.6
F -0.5 -2.0 -0.6
H 0.5 0.9 -2.9
H 0.5 -0.8 -2.4
H -1.0 0.2 -2.3
H 0.0 0.8 2.3
H 1.5 0.8 1.4
H 0.3 2.1 1.2
H 1.1 -1.5 0.5
H -1.4 -1.4 1.6

Saddle point (Å), 1.77 eV above the start
C 0.6 0.1 -2.3
O 0.6 0.7 -1.0
C 0.3 0.2 0.1
C 0.4 1.0 1.3
Cl -2.6 0.6 1.6
C -0.1 -1.3 0.3
O -0.6 -1.5 1.5
F -1.0 -1.6 -0.7
H 0.3 0.9 -3.0
H 1.6 -0.3 -2.5
H -0.1 -0.7 -2.3
H -0.7 1.2 1.5
H 0.8 0.5 2.2
H 0.9 2.0 1.1
H 0.8 -1.9 0.1
H -1.4 -0.9 1.7

Product (Å), 0.90 eV from the start
C 0.8 0.0 -2.2
O 0.4 0.8 -1.2
C 0.3 0.3 0.1
C 0.7 1.0 1.1
Cl -2.8 0.8 2.1
C -0.1 -1.2 0.2
O -0.4 -1.6 1.4
F -1.3 -1.3 -0.6
H 0.9 0.7 -3.1
H 1.8 -0.4 -2.0
H 0.1 -0.8 -2.4
H -1.8 1.3 1.4
H 0.6 0.6 2.1
H 1.0 2.0 1.0
H 0.6 -1.9 -0.3
H -1.0 -1.1 1.8

Changing bonds at start, saddle and product (Å; atoms numbered as listed): C3-Cl5 1.83, 3.31, 3.74; C4-H12 1.08, 1.17, 2.47; Cl5-H12 2.88, 1.93, 1.28